[1,3] shift of a group, calculated (gas phase, electronic energies; closed-shell steps only; machine-learned potential)

reaction energy, barrier in kcal/mol
C[C@@]1(N)C=C[C@@H](N)C1 → C[C@]1(N)C[C@H]1/C=C\N: 17.6 ± 0.6, 80.8 ± 2.1
CCS/C(C)=C/F → CCC(F)C(C)=S: -6.1 ± 0.5, 71.9 ± 2.1
NC1=C=NNONC1O → N#C[C@@]1(N)NON[C@@H]1O: -58.2 ± 0.6, 11.5 ± 2.1
CC1=C(C(=S)Cl)CN1 → CC1(Cl)NCC1=C=S: 11.2 ± 0.6, 36.6 ± 0.6
CC1=C2CC1N(C)O2 → CN1[C@@H]2CC(=O)[C@@]21C: -113.4 ± 2.1, 8.5 ± 2.1
CCC(=C=NF)CF → CCC(F)(C#N)CF: -68.5 ± 0.6, 25.7 ± 2.1